Calculated reactions (gas phase, electronic energies; relative to separate molecules; closed-shell steps only; machine-learned potential)

Start: C=C=C(N)C(C)(O)Br

| product | barrier (kcal/mol) | kind |
|---|---|---|
| Br.C=C=C(N)C(C)=O | 22.5 ± 0.6 | loss of hydrogen bromide |
| Br.C=CC(=N)C(C)=O | 31.0 ± 0.6 | loss of hydrogen bromide |
| C=C(Br)/C(N)=C(\C)O | 32.3 ± 0.6 | [1,3] shift of a group |
| Br.C#C/C(N)=C(\C)O | 33.8 ± 0.6 | loss of hydrogen bromide |
| C=C(O)Br.CC#CN | 65.4 ± 0.6 |  |


Start: CO/C(C=O)=C(\C)O

| product | barrier (kcal/mol) | kind |
|---|---|---|
| CO/C(=C/O)C(C)=O | 4.2 ± 0.3 | [1,5] hydrogen shift |
| C.COC(=C=O)C=O | 96.8 ± 0.4 | loss of methane |


Start: C[C@@]1(CN)O[C@@H]1O

| product | barrier (kcal/mol) | kind |
|---|---|---|
| CC(O)(C=O)CN | 39.6 ± 0.5 |  |
| C/C(=C\N)C(O)O | 55.0 ± 0.5 |  |
| CC(CN)C(=O)O | 56.7 ± 2.1 |  |
| C/C(=C/N)C(O)O | 57.1 ± 0.5 |  |
| C=C(CN)C(O)O | 58.8 ± 0.5 |  |


Start: CC1=C(C)C(N(C)N)=CC1

| product | barrier (kcal/mol) | kind |
|---|---|---|
| CC1=C(N(C)N)C=CC1C | 33.4 ± 0.7 | [1,5] hydrogen shift |
| CC1=CCC(N(C)N)=C1C | 35.5 ± 0.7 | [1,5] hydrogen shift |
| CC1=C(C)[C-]([N+](C)=N)CC1 | 72.6 ± 2.1 | [1,4] hydrogen shift |
| C=NC1=CCC(C)=C1C.N | 74.7 ± 0.7 | loss of ammonia |
| C=C1CCC(N(C)N)=C1C | 79.8 ± 0.7 | [1,5] hydrogen shift |


Start: NN/C(C[SiH2]N)=N/CO

| product | barrier (kcal/mol) | kind |
|---|---|---|
| C=O.N=C(C[SiH2]N)NN | 41.6 ± 0.6 | loss of formaldehyde |
| C=N/C(=C\[SiH2]N)NN.O | 52.2 ± 0.6 | loss of water |
| C=C(/N=C\O)NN.N[SiH3] | 60.0 ± 0.6 |  |


Start: OCCOP1CC1

| product | barrier (kcal/mol) | kind |
|---|---|---|
| C/C=P\OCCO | 64.6 ± 0.5 |  |
| C1COPCCO1 | 66.6 ± 0.5 |  |
| C=COP1CC1.O | 75.1 ± 0.5 | loss of water |
| C1CP1.O=CCO | 91.4 ± 0.5 |  |


Start: CC(=O)[C@@]1(N)CC[C@H]1C

| product | barrier (kcal/mol) | kind |
|---|---|---|
| CCC(C)C(=N)C(C)=O | 91.3 ± 0.6 |  |


Start: CCC(C)(O)COC#N

| product | barrier (kcal/mol) | kind |
|---|---|---|
| CCC1(C)COC(=N)O1 | 57.2 ± 0.6 |  |
| C=C(CC)COC#N.O | 70.7 ± 0.6 | loss of water |
| CC/C(C)=C\OC#N.O | 71.4 ± 0.6 | loss of water |
| C/C=C(/C)COC#N.O | 75.9 ± 0.6 | loss of water |
| CCC1(O)COC(=N)C1 | 83.3 ± 0.7 |  |
| C.CCC(=O)COC#N | 88.4 ± 0.7 | loss of methane |
| CC.CC(=O)COC#N | 93.5 ± 0.6 | loss of ethane |
| CCC(C)=O.COC#N | 97.0 ± 0.6 |  |


Start: CSC1=C(N)NC(C)O1

| product | barrier (kcal/mol) | kind |
|---|---|---|
| C/C=[NH+]/C(N)=C(\[O-])SC | 24.9 ± 0.6 | ring opening |
| C/C=N/C(N)=C(\O)SC | 65.2 ± 0.6 |  |
| C/C=N\C(N)C(=O)SC | 74.7 ± 0.6 |  |


Start: BC(=C)CCC.O=C=C(Cl)C=S

| product | barrier (kcal/mol) | kind |
|---|---|---|
| CCCC12[BH2-]OC1=C(Cl)C=[S+]C2 | 2.0 ± 0.8 |  |


Start: BN(ONBr)C(C)O

| product | barrier (kcal/mol) | kind |
|---|---|---|
| CC(O)N1[BH2-][NH+](Br)O1 | 18.9 ± 0.6 | ring closure (ring of 4) |
| BNC(C)O.O=NBr | 35.2 ± 2.1 |  |
| CC(O)NBBr.N=O | 39.0 ± 0.6 |  |
| BNONBr.CC=O | 59.3 ± 0.6 | loss of acetaldehyde |


Start: C=C(S)/C(=C/C)N1CO1

| product | barrier (kcal/mol) | kind |
|---|---|---|
| C=C/C(=N/CO)C(=C)S | 37.0 ± 0.7 |  |